Calculated reactions, lowest barriers found (gas phase, no zero-point energy; reactants and products apart; closed-shell steps only; from a machine-learned potential)

product, reaction energy, barrier (kcal/mol)

C=C=C(Cl)OCCCCSC
C=CC(=O)Cl.C=CCCSC	-19 ± 1	38 ± 1
CC#CCl.CSCCCC=O	8 ± 1	55 ± 1
C=C(Cl)[C]OCCCCSC	31 ± 1	58 ± 1
C=C(CCCCSC)C(=O)Cl	-46 ± 1	62 ± 1

* * *

CC1(O)CCNC=C1N
C/C(O)=C(\N)C=N.C=C	29 ± 1	56 ± 1
C[C@@]12CCN[C@@H](O1)[C@@H]2N	12 ± 1	60 ± 1
CC1=C(N)C=NCC1.O	9 ± 1	63 ± 1
CC1=CCNC=C1N.O	15 ± 1	64 ± 1
C=CC(C)(O)/C(N)=C\N	20 ± 1	72 ± 1
CC1(O)CCNCC1=N	1 ± 1	74 ± 1
N[C@@H]1[C@H]2C[C@]1(O)CCN2	13 ± 1	82 ± 2
C.NC1=CNCCC1=O	3 ± 1	87 ± 1
CCN/C=C(/N)C(C)=O	2 ± 1	91 ± 1
CC(=O)CCN/C=C/N	11 ± 1	98 ± 1

* * *

BrC1=CC12CC2.C#CN1CS1
Br[C@@]12C=C=NCS[C@@H]1C21CC1	-93 ± 1	14 ± 1
BrC12C=[C-][N+]3(CS3)C1C21CC1	-32 ± 1	24 ± 1

* * *

C/C=C(\C)C(N)/C(C)=N/C
C=C1[C@@H](C)N(C)[C@H](C)[C@H]1N	-3 ± 1	71 ± 1
C=C/C(C)=C/C(C)=N/C.N	13 ± 1	85 ± 1

* * *

CCC(CON)N=S
CCC1CONSN1	-24 ± 2	32 ± 2
CCC1COS(N)=N1	-40 ± 2	34 ± 2
C=C.NOC/C=N/S	11 ± 2	37 ± 2
C=C.NOC/C=N\S	11 ± 2	39 ± 2
CC/C(CON)=N/S	-19 ± 2	54 ± 2

* * *

CNC(CN)N(C)C
C/N=C/N(C)C.[CH2-][NH3+]	73 ± 1	66 ± 1
CN[C-](C[NH3+])N(C)C	70 ± 1	72 ± 1
C=N.CNCN(C)C	23 ± 1	99 ± 1

* * *

[BH3-]O[N+](=O)C=C
BO/[N+]([O-])=C\C	-40 ± 1	18 ± 1
BON=O.C=C	-31 ± 1	34 ± 1
[BH3-]O[N+]1=CCO1	18 ± 1	48 ± 1

* * *

CC1(O)CNN1
CC(=O)CNN	-14 ± 1	39 ± 1
CNNC(C)=O	-26 ± 1	81 ± 1
C=C(C)O.N=N	13 ± 1	82 ± 2